Lowest calculated barriers found (gas phase, no zero-point energy; reactants and products apart)

Reactions of C=[N+]=[N-].CN(C)C1=CC(=O)NC1=O
  CN(C)[C@]12N=NC[C@H]1C(=O)NC2=O   activation energy 14.7 ± 0.9 kcal/mol; ΔE = -26.8 ± 0.9 kcal/mol
  CN(C)[C@]12CN=N[C@H]1C(=O)NC2=O   activation energy 17.6 ± 0.9 kcal/mol; ΔE = -24.3 ± 1.0 kcal/mol
  CN(C)C1=CC(=O)NC12CN=NO2   activation energy 19.7 ± 0.9 kcal/mol; ΔE = 3.2 ± 0.9 kcal/mol
  CN(C)C1=CC2(N=NCO2)NC1=O   activation energy 30.1 ± 1.0 kcal/mol; ΔE = -8.3 ± 0.9 kcal/mol
  CN(C)C1=CC(=O)N(C)C1=O.N#N   activation energy 33.5 ± 0.9 kcal/mol; ΔE = -69.1 ± 0.9 kcal/mol
  C[N+](C)(CN=[N-])C1=CC(=O)NC1=O   activation energy 43.3 ± 2.2 kcal/mol; ΔE = 37.4 ± 2.2 kcal/mol
  CN(C)C1=CC(=O)N(CN=N)C1=O   activation energy 43.5 ± 1.0 kcal/mol; ΔE = -14.5 ± 0.9 kcal/mol
  C=NNCN(C)C1=CC(=O)NC1=O   activation energy 50.9 ± 0.9 kcal/mol; ΔE = -18.2 ± 0.9 kcal/mol